Reactions found by calculation (gas phase, no zero-point energy; products apart; ±0.7 kcal/mol)

reactant: C[S:2](=O)([C@@H](O)[C@H](CF)[OH:1])=[O:3]
product: C[S:2]1(=O)([OH:3])C(O)C(CF)[O:1]1
bonds: broken O1–H4; formed O1–S2, O3–H4
barrier: 48 kcal/mol
reaction energy: 46 kcal/mol

reactant: O=S([C@@H](O)[C@@H](O)CF)([CH3:1])=[O:2]
product: O=S(C(O)C(O)CF)(=[CH2:1])[OH:2]
bonds: broken C1–H3; formed O2–H3
barrier: 66 kcal/mol
reaction energy: 44 kcal/mol

reactant: CS(=O)([C@@H:1](O)[C@@H](O)CF)=[O:2]
product: CS(=O)(=[C:1](O)C(O)CF)[OH:2]
bonds: broken C1–H3; formed O2–H3
barrier: 73 kcal/mol
reaction energy: 51 kcal/mol

reactant: CS(=O)(=O)[C@@H:1]([OH:2])[C@@H:3](O)CF
product: CS(=O)(=O)/[CH:1]=[C:3](\O)CF.[OH2:2]
bonds: broken C1–O2, C3–H4; formed O2–H4
barrier: 82 kcal/mol
reaction energy: 4 kcal/mol